Calculated start, saddle point and product (electronic energies, gas phase; ±0.8 kcal/mol)

C=CC1(NN)CCCCC1=O → C/C=C1/CCCCC1=O.N=N

25
reactant, positions in Å
C 1.26 -2.37 -1.31
C 1.19 -1.04 -1.27
C 0.45 -0.17 -0.29
N 1.37 0.53 0.64
N 2.31 -0.29 1.32
C -0.30 0.92 -1.07
C -1.09 1.89 -0.18
C -1.77 1.19 1.00
C -1.90 -0.32 0.76
C -0.53 -0.93 0.61
O -0.20 -1.92 1.22
H 0.72 -2.99 -0.61
H 1.86 -2.86 -2.07
H 1.77 -0.47 -1.99
H 1.90 1.20 0.10
H 1.84 -0.66 2.14
H 2.55 -1.10 0.75
H -0.97 0.42 -1.77
H 0.42 1.47 -1.68
H -1.83 2.39 -0.81
H -0.42 2.66 0.19
H -1.18 1.34 1.90
H -2.76 1.61 1.19
H -2.41 -0.83 1.58
H -2.47 -0.51 -0.15

25
transition state, 46.8 kcal/mol above the reactant
C 1.78 -2.19 -0.42
C 1.13 -1.14 -1.10
C 0.01 -0.48 -0.64
N 1.27 0.34 1.28
N 2.30 -0.45 1.38
C -0.56 0.70 -1.40
C -1.01 1.84 -0.49
C -1.69 1.34 0.80
C -2.08 -0.13 0.72
C -0.89 -1.02 0.41
O -0.73 -2.09 0.97
H 1.18 -2.87 0.17
H 2.68 -2.59 -0.86
H 1.66 -0.68 -1.93
H 1.53 1.19 0.76
H 2.12 -1.48 0.80
H 3.13 -0.09 0.88
H -1.43 0.34 -1.97
H 0.16 1.06 -2.13
H -1.68 2.49 -1.05
H -0.15 2.46 -0.22
H -1.02 1.46 1.65
H -2.58 1.94 1.01
H -2.53 -0.49 1.65
H -2.81 -0.29 -0.08

25
product, 12.4 kcal/mol relative to the reactant
C 2.17 -1.81 -0.90
C 1.24 -0.78 -1.46
C 0.05 -0.35 -1.00
N 1.60 0.01 2.74
N 0.95 -0.76 3.47
C -0.74 0.71 -1.71
C -1.03 1.92 -0.80
C -1.39 1.48 0.64
C -1.76 -0.00 0.72
C -0.59 -0.84 0.25
O -0.22 -1.81 0.89
H 2.28 -2.62 -1.61
H 3.16 -1.37 -0.76
H 1.59 -0.30 -2.38
H 1.48 -0.23 1.74
H 1.81 -2.22 0.04
H 0.44 -1.46 2.90
H -1.68 0.29 -2.05
H -0.20 1.04 -2.60
H -1.85 2.49 -1.24
H -0.17 2.57 -0.78
H -0.54 1.66 1.30
H -2.21 2.08 1.03
H -2.02 -0.30 1.73
H -2.61 -0.21 0.07

Changing bonds at start, saddle and product (Å; atoms numbered as listed): C3-N4 1.48, 2.44, 4.06; N5-H16 1.01, 1.20, 3.82; C1-H16 3.90, 1.46, 1.08


C=C(C)/C(P)=C/NC → C/[NH+]=C/C([PH-])=C(C)C ([1,4] hydrogen shift)

20
reactant, positions in Å
C 2.28 1.50 0.62
C 1.00 1.08 0.60
C -0.05 1.91 1.29
C 0.59 -0.15 -0.08
P 1.72 -1.19 -1.05
C -0.70 -0.58 0.01
N -1.23 -1.74 -0.48
C -2.65 -1.81 -0.78
H 2.54 2.42 1.13
H 3.08 0.95 0.16
H 0.39 2.80 1.72
H -0.83 2.22 0.59
H -0.54 1.35 2.09
H 2.41 -0.17 -1.74
H 2.74 -1.37 -0.10
H -1.43 0.02 0.55
H -0.63 -2.25 -1.10
H -3.21 -1.46 0.09
H -2.93 -2.84 -0.96
H -2.93 -1.20 -1.64

20
transition state, 42.8 kcal/mol above the reactant
C 2.34 1.21 0.54
C 0.95 0.94 0.69
C 0.06 1.94 1.36
C 0.50 -0.20 -0.01
P 1.67 -0.97 -1.18
C -0.83 -0.58 -0.03
N -1.29 -1.64 -0.71
C -2.68 -1.83 -1.03
H 2.67 2.22 0.74
H 3.05 0.46 0.89
H 0.41 2.95 1.12
H -0.98 1.88 1.03
H 0.08 1.84 2.44
H 2.42 0.60 -0.71
H 2.58 -1.51 -0.23
H -1.59 -0.03 0.52
H -0.57 -2.13 -1.23
H -3.29 -1.50 -0.19
H -2.87 -2.88 -1.20
H -2.98 -1.27 -1.92

20
product, 24.7 kcal/mol relative to the reactant
C 2.40 1.20 0.63
C 0.95 0.83 0.63
C 0.13 1.51 1.68
C 0.51 -0.15 -0.25
P 1.49 -1.16 -1.39
C -0.90 -0.37 -0.33
N -1.36 -1.39 -0.98
C -2.76 -1.68 -1.23
H 2.56 2.18 1.07
H 2.98 0.47 1.20
H 0.23 2.60 1.59
H -0.93 1.26 1.66
H 0.50 1.24 2.67
H 2.79 1.16 -0.39
H 2.62 -1.28 -0.56
H -1.63 0.31 0.10
H -0.61 -2.00 -1.34
H -3.38 -0.95 -0.71
H -3.00 -2.68 -0.87
H -2.96 -1.62 -2.30

Bond lengths, start to saddle to product (Å; atoms in order): P5-H14 1.41, 1.81, 2.84; C1-H14 2.90, 1.38, 1.09